Computed reactions and their energies (gas phase, no zero-point energy; products apart; closed-shell steps only; ±2 kJ/mol)

C/C=N\C[C@H]1S[C@@H]1N
→ C/C=N\CC(S)C=N: ΔE +4 kJ/mol
→ C=NC(C)S/C=C/N: ΔE +16 kJ/mol
→ C/C=N\C=C\C(N)S: ΔE +11 kJ/mol
→ C=CN=C.NC1CS1: ΔE +109 kJ/mol

C=CC(C)(CC)CCS
→ CCC1(C)CCSCC1: ΔE -89 kJ/mol
→ C/C=C(/C)CC.C=CS: ΔE +86 kJ/mol
→ CC[C@]1(C)CCS[C@H]1C: ΔE -92 kJ/mol
→ C=CC(C)(C)CC.C=S: ΔE +105 kJ/mol
→ C[C@H]1CC[C@]1(C)CCS: ΔE +1 kJ/mol

C=C1CNCC1(C)N
→ C=NC/C(C)=C(\C)N: ΔE +35 kJ/mol
→ CC1=C(CN)CNC1: ΔE 0 kJ/mol
→ C[C@]12CNC[C@@]1(C)N2: ΔE +14 kJ/mol
→ C=C1CNCC1=C.N: ΔE +65 kJ/mol
→ C=C(C)C(C)(N)C=N: ΔE +15 kJ/mol

COC1(CN=O)CC=C(C)C1
→ CO[C@]12C=C(C)[C@H](C1)ONC2: ΔE -30 kJ/mol

CC1=C[C]NC1
→ C=C(C)C=C=N: ΔE -52 kJ/mol
→ CC1=CC=NC1: ΔE -146 kJ/mol
→ CC1=C=CNC1: ΔE +86 kJ/mol

CCOC/C(O)=C\N
→ C=C(O)C=N.CCO: ΔE +14 kJ/mol
→ CCOCC(=O)CN: ΔE -35 kJ/mol
→ CCOCC#CN.O: ΔE +125 kJ/mol
→ CCOC=C=CN.O: ΔE +98 kJ/mol